Substituent effects on [R]C1=CC1 with silane (addition), computed (gas phase, electronic energies; relative to separate molecules; lowest routes found)

R = dimethylphosphino: CP(C)C1=CC1.[SiH4] → CP(C)C1([SiH3])CC1

barrier, kcal/mol
O=[N+]([O-])C1=CC1.[SiH4] → O=[N+]([O-])C1([SiH3])CC1: 29.0 ± 0.5
CS(=O)(=O)C1=CC1.[SiH4] → CS(=O)(=O)C1([SiH3])CC1: 29.4 ± 0.6
O=CC1=CC1.[SiH4] → O=CC1([SiH3])CC1: 31.2 ± 0.4
NC1=CC1.[SiH4] → NC1([SiH3])CC1: 38.4 ± 0.4
C1=CC1.[SiH4] → [SiH3]C1CC1: 40.0 ± 0.3
CP(C)C1=CC1.[SiH4] → CP(C)C1([SiH3])CC1: 40.4 ± 0.5
SC1=CC1.[SiH4] → [SiH3]C1(S)CC1: 42.0 ± 0.4
CC(C)C1=CC1.[SiH4] → CC(C)C1([SiH3])CC1: 42.8 ± 0.5
COc1ccc(C2=CC2)cc1.[SiH4] → COc1ccc(C2([SiH3])CC2)cc1: 43.5 ± 0.9